Calculated reaction energies (gas phase, electronic energies; relative to separate molecules; ±0.6 kcal/mol)

reaction, reaction energy (kcal/mol)
C/C=C/S>>CCC=S  -1
N#Cc1ccc(/C=C/C=C\S)cc1>>N#Cc1ccc(C/C=C\C=S)cc1  +4
C=C/C=C\c1ccccc1.O=CO>>CC(/C=C\c1ccccc1)OC=O  -14
C=C/C=C\c1ccccc1.O=CO>>C/C=C\C(C(=O)O)c1ccccc1  -24
C=C/C=C\c1ccc(OC)cc1.P>>C/C=C\C(P)c1ccc(OC)cc1  -20
C=C1[C@H](N=O)CC[Si@@H]1N>>C=C1/C(=[NH+]\[O-])CC[SiH]1N  -11
C=C1[C@H](N=O)CC[Si@@H]1N>>C=C[SiH](N)C(=C)/C=N\O  -1
C=C1[C@H](N=O)CC[Si@@H]1N>>N[Si@H]1CCC2=NOC[C@H]21  -26
C=C1[C@H](N=O)CC[Si@@H]1N>>C=C1/C(=N\O)CC[SiH]1N  -18
C=C1[C@H](N=O)CC[Si@@H]1N>>C=C([SiH]=N)C(CC)N=O  +40
FC(F)/C=C\C=C/Br>>FC(F)=C/C=C\CBr  +1
FC(F)/C=C\C=C/Br>>F/C=C/C=C\C(F)Br  +7